Computed reactions, easiest found (gas phase, electronic energies; products apart; ±0.7 kcal/mol)

reaction, barrier, reaction energy (kcal/mol)
CC/C(=C/CCl)CC(C)N -> C=C/C(=C/C(C)N)CC.Cl | 42 | 16
CC/C(=C/CCl)CC(C)N -> C=C/C(=C\C(C)N)CC.Cl | 49 | 17
CC/C(=C/CCl)CC(C)N -> C=C/C(=C/C)CC(C)N.Cl | 55 | 14
CC/C(=C/CCl)CC(C)N -> C=C(CC)CCCl.C=CN | 62 | 23
CC/C(=C/CCl)CC(C)N -> CC/C(C)=C/CCl.CC=N | 99 | 19